[1,2] shift of a group, calculated (gas phase, no zero-point energy; closed-shell steps only; machine-learned potential)

reaction energy, barrier in eV
C=CN(N=C)[Si](C)(C)Br → C=C[N-][N+](=C)[Si](C)(C)Br: +0.79 ± 0.03, 1.41 ± 0.03
O=C(/C=C/c1ccncc1)OC[N+](=O)[O-] → O=NOCOC(=O)/C=C/c1ccncc1: -0.07 ± 0.05, 2.64 ± 0.05
N#C/C=C\C(=O)OC[N+](=O)[O-] → N#C/C=C\C(=O)OCON=O: -0.10 ± 0.03, 2.69 ± 0.03
CN[C@@H](C)[C@H](P)Cl → CNC(C)C=[PH2]Cl: +0.64 ± 0.02, 2.10 ± 0.02